Easiest reactions found, calculated (electronic energies, gas phase; from a machine-learned potential, ±0.7 kcal/mol)

**CPO/C(C)=C(\O)C#CO**

| product | barrier (kcal/mol) | reaction energy (kcal/mol) | kind |
|---|---|---|---|
| C=C(OPC)C(O)=C=CO | 41.6 | -8.0 | [1,5] hydrogen shift |